Computed reactions and their energies (gas phase, no zero-point energy; reactants and products apart; machine-learned potential, ±0.8 kcal/mol)

C=CCCC(=O)OC(C)=O.CBC
  C=CCCC=O.CB(C)OC(C)=O   energy change -32.3 kcal/mol

* * *

CBC.CC(=O)OC(=O)CCC#N
  CB(C)OC(CCC#N)OC(C)=O   energy change -51.6 kcal/mol

* * *

CBC.CC(=O)OC(=O)CC=O
  CB(C)OC(CC=O)OC(C)=O   energy change -50.1 kcal/mol
  CBCC(C)=O.O=CCC(=O)O   energy change -1.6 kcal/mol

* * *

CBC.CSCC(=O)OC(C)=O
  CSCC(=O)OC(C)OB(C)C   energy change -49.6 kcal/mol

* * *

CBC.CC(=O)OC(C)=O
  CB(C)OC(C)OC(C)=O   energy change -50.5 kcal/mol
  CB(C)OC(C)=O.CC=O   energy change -32.4 kcal/mol
  CBOC(C)(C)OC(C)=O   energy change -39.8 kcal/mol
  CC1=[O+][B-](C)(C)C(C)(O)O1   energy change -33.0 kcal/mol

* * *

CC(=O)OC(=O)CCN.CCO
  CCOC(C)(O)OC(=O)CCN   energy change -11.2 kcal/mol
  CCN.CCOC(=O)OC(C)=O   energy change -3.6 kcal/mol
  CCC(N)CC(=O)OC(C)=O.O   energy change -12.8 kcal/mol